Calculated start, saddle point and product (gas phase, no zero-point energy; ±2 kJ/mol)

C#C/C(C=O)=N/C → C#C/C(=C/O)N=C ([1,5] hydrogen shift)

Start (Å)
C -2.50 1.62 -0.20
C -1.52 0.93 -0.10
C -0.27 0.21 -0.03
C 0.91 1.01 -0.52
O 2.06 0.74 -0.26
N -0.26 -0.99 0.41
C 0.97 -1.75 0.48
H -3.39 2.19 -0.28
H 0.65 1.89 -1.13
H 1.64 -1.58 -0.36
H 1.51 -1.48 1.38
H 0.70 -2.80 0.54

Saddle point (Å), 141 kJ/mol above the start
C -2.62 1.39 0.45
C -1.57 0.82 0.28
C -0.29 0.19 0.14
C 0.80 0.97 -0.31
O 1.95 0.48 -0.52
N -0.22 -1.13 -0.01
C 0.99 -1.73 0.02
H -3.55 1.87 0.59
H 0.58 1.96 -0.69
H 1.74 -0.76 -0.56
H 1.63 -1.53 0.88
H 1.00 -2.76 -0.31

Product (Å), -26 kJ/mol from the start
C -1.73 1.10 1.40
C -0.83 0.78 0.66
C 0.20 0.30 -0.20
C 0.93 1.14 -0.97
O 1.90 0.70 -1.78
N 0.54 -1.06 -0.30
C -0.09 -1.92 0.40
H -2.51 1.42 2.05
H 0.78 2.20 -0.99
H 1.93 -0.26 -1.66
H -0.88 -1.66 1.09
H 0.20 -2.96 0.29

Bond lengths, start to saddle to product (Å; atoms in order): C7–H10 1.09, 1.36, 3.33; O5–H10 2.37, 1.26, 0.97


C#CC(=C)C(=C)C=O → C=C1C=C(C=O)C1=C

Start (Å)
C -0.52 2.61 1.03
C -0.15 1.67 0.37
C 0.29 0.55 -0.41
C 1.02 0.77 -1.52
C -0.10 -0.78 0.08
C -0.90 -0.95 1.14
C 0.35 -2.04 -0.56
O 1.08 -2.15 -1.52
H -0.84 3.44 1.61
H 1.37 -0.05 -2.13
H 1.26 1.78 -1.81
H -1.30 -0.10 1.69
H -1.17 -1.94 1.47
H -0.04 -2.94 -0.06

Saddle point (Å), 322 kJ/mol above the start
C -1.04 2.03 1.06
C -0.04 1.69 0.28
C 0.38 0.53 -0.45
C 1.03 0.67 -1.63
C 0.06 -0.79 0.16
C -0.67 -0.95 1.26
C 0.55 -2.08 -0.42
O 1.28 -2.20 -1.37
H -1.06 2.93 1.65
H 1.34 -0.18 -2.21
H 1.25 1.66 -1.99
H -1.91 1.36 1.12
H -1.00 -1.81 1.82
H 0.18 -2.97 0.11

Product (Å), -17 kJ/mol from the start
C -0.85 2.00 1.06
C -0.43 0.81 0.64
C 0.17 0.25 -0.62
C 0.49 0.72 -1.82
C 0.23 -1.05 0.08
C -0.31 -0.54 1.23
C 0.69 -2.38 -0.30
O 1.13 -2.64 -1.40
H -1.24 2.14 2.06
H 0.92 0.07 -2.57
H 0.33 1.76 -2.07
H -0.82 2.86 0.40
H -0.56 -0.96 2.19
H 0.61 -3.16 0.48

Changing bonds at start, saddle and product (Å; atoms numbered as listed): C6–H12 1.08, 2.62, 3.54; C1–H12 2.90, 1.09, 1.08; C2–C6 2.84, 2.88, 1.48